Addition, calculated barrier and reaction energy (gas phase, electronic energies; relative to separate molecules; closed-shell steps only; from a machine-learned potential)

barrier, reaction energy in kcal/mol
CBC.O=C1C=C(O)C(=O)N1>>CB(C)[C@@H]1C(=O)NC(=O)[C@H]1O  5.0 ± 0.8  -27.8 ± 0.8
C=P.N=C=NCCF>>CPN(C#N)CCF  15.0 ± 0.6  -36.3 ± 0.6
BO.O=C1C=CC(=O)N1>>O=C1CC(BO)C(=O)N1  17.1 ± 0.6  -40.5 ± 0.6
C1=CCC=C1.CN(C)C1=CC(=O)NC1=O>>CN(C)C1(C2C=CC=C2)CC(=O)NC1=O  26.2 ± 1.1  -15.4 ± 1.1
N#CC1=CC(=O)NC1=O.NO>>N#CC1=CC(=O)NC1(O)NO  32.0 ± 0.8  -5.3 ± 0.8
N=C=NCCCO.O>>N/C(O)=N/CCCO  39.7 ± 0.6  -19.5 ± 0.6
C=CCN=C=N.P>>CC(P)CN=C=N  46.6 ± 0.5  -26.6 ± 0.5
COCN=C=N.c1ccoc1>>CO/C=N/C(=N)C1C=COC1  47.0 ± 0.8  -17.2 ± 0.8
C#N.CC#CCN=C=N>>CC#CCN=C=NC=N  60.0 ± 0.6  -6.3 ± 0.6
CBC.O=C1C=C(O)C(=O)N1>>CB(C)OC1=C(O)CC(=O)N1  62.5 ± 0.9  -30.9 ± 0.8